Reactions found by calculation (gas phase, no zero-point energy; products apart; closed-shell steps only)

reactant: C[C@@]1(Cl)C[C@@:2]1([CH2:1]C)[Cl:3]
product: CC1(Cl)C/[C:2]1=[CH:1]/C.[ClH:3]
bonds: broken C1–H4, C2–Cl3; formed Cl3–H4
reaction energy: 1.19 ± 0.02 eV
barrier: 2.81 ± 0.02 eV

reactant: CC[C@@]1(Cl)C[C@@:1]1([CH3:2])[Cl:3]
product: CCC1(Cl)C[C:1]1=[CH2:2].[ClH:3]
bonds: broken C1–Cl3, C2–H4; formed Cl3–H4
reaction energy: 1.29 ± 0.02 eV
barrier: 2.84 ± 0.02 eV

reactant: CC[C@:1]1([Cl:2])[C@](C)(Cl)[CH2:3]1
product: CC[C:1]1=[CH:3]C1(C)Cl.[ClH:2]
bonds: broken C1–Cl2, C3–H4; formed Cl2–H4
reaction energy: 1.52 ± 0.02 eV
barrier: 2.97 ± 0.02 eV

reactant: CC[C@@]1(Cl)[CH2:1][C@@:2]1(C)[Cl:3]
product: CCC1(Cl)[CH:1]=[C:2]1C.[ClH:3]
bonds: broken C1–H4, C2–Cl3; formed Cl3–H4
reaction energy: 1.51 ± 0.02 eV
barrier: 3.03 ± 0.02 eV


reactant: CC(C)[C@@H](O)C[C@@H:1]([OH:2])[SH:3]
product: CC(C)C(O)C[CH:1]=[S:3].[OH2:2]
bonds: broken C1–O2, S3–H4; formed O2–H4
reaction energy: 0.57 ± 0.03 eV
barrier: 1.84 ± 0.03 eV

reactant: CC(C)[C@@H](O)C[C@@H:1]([OH:2])[SH:3]
product: CC(C)C(O)C[CH:1]=[O:2].[SH2:3]
bonds: broken C1–S3, O2–H4; formed S3–H4
reaction energy: 0.44 ± 0.03 eV
barrier: 2.09 ± 0.03 eV

reactant: CC(C)[C@@H](O)[CH2:1][C@H:2](S)[OH:3]
product: CC(C)C(O)/[CH:1]=[CH:2]/S.[OH2:3]
bonds: broken C1–H4, C2–O3; formed O3–H4
reaction energy: 0.64 ± 0.03 eV
barrier: 2.90 ± 0.03 eV

reactant: CC(C)[C@@H](O)[CH2:1][C@H:2](S)[OH:3]
product: CC(C)C(O)/[CH:1]=[CH:2]\S.[OH2:3]
bonds: broken C1–H4, C2–O3; formed O3–H4
reaction energy: 0.62 ± 0.03 eV
barrier: 3.13 ± 0.03 eV

reactant: CC(C)[C@@H](O)C[C@@H:1]([OH:2])[SH:3]
product: CC(C)C(O)C[CH-:1][SH+:3][OH:2]
bonds: broken C1–O2; formed O2–S3
reaction energy: 2.06 ± 0.03 eV
barrier: 3.52 ± 0.03 eV

reactant: CC(C)[C@@H:1]([OH:2])[CH2:3][C@@H](O)S
product: CC(C)[CH:1]=[O:2].OC(S)[CH3:3]
bonds: broken C1–C3, O2–H4; formed C3–H4
reaction energy: 0.57 ± 0.03 eV
barrier: 3.99 ± 0.03 eV


reactant: C[C@@]1(F)CCC[C@:1]1([NH2:2])[S:3]S
product: CC1(F)CCC[C:1]1=[NH:2].S[SH:3]
bonds: broken C1–S3, N2–H4; formed S3–H4
reaction energy: 0.95 ± 0.03 eV
barrier: 1.99 ± 0.03 eV

reactant: C[C@:1]1([F:2])[C@@](N)(SS)CC[CH2:3]1
product: C[C:1]1=[CH:3]CCC1(N)SS.[FH:2]
bonds: broken C1–F2, C3–H4; formed F2–H4
reaction energy: 0.61 ± 0.03 eV
barrier: 2.53 ± 0.03 eV

reactant: N[C@]1(SS)CCC[C@@:2]1([CH3:1])[F:3]
product: NC1(SS)CCC[C:2]1=[CH2:1].[FH:3]
bonds: broken C1–H4, C2–F3; formed F3–H4
reaction energy: 0.71 ± 0.03 eV
barrier: 2.53 ± 0.03 eV

reactant: C[C@@]1(F)CC[CH2:1][C@:2]1([NH2:3])[S:4]S
product: CC1(F)CC[CH:1]=[C:2]1[NH2:3].S[SH:4]
bonds: broken C1–H5, C2–S4, N3–H6; formed N3–H5, S4–H6
reaction energy: 0.89 ± 0.03 eV
barrier: 3.36 ± 0.03 eV

reactant: C[C@@]1(F)CC[CH2:1][C@@:2]1(SS)[NH2:3]
product: CC(F)(CC[CH3:1])[C:2](SS)=[NH:3]
bonds: broken C1–C2, N3–H4; formed C1–H4
reaction energy: 0.36 ± 0.03 eV
barrier: 4.25 ± 0.03 eV

reactant: C[C@@:1]1(F)CCC[C@@:2]1(SS)[NH2:3]
product: C[CH:1](F)CCC[C:2](SS)=[NH:3]
bonds: broken C1–C2, N3–H4; formed C1–H4
reaction energy: 0.44 ± 0.03 eV
barrier: 4.38 ± 0.03 eV


reactant: C=C[C:1]#C[PH:2][CH:3](C)[OH:4]
product: C=C[CH:1]=C=[PH:2].C[CH:3]=[O:4]
bonds: broken P2–C3, O4–H5; formed C1–H5
reaction energy: 0.58 ± 0.02 eV
barrier: 1.66 ± 0.03 eV

reactant: C=CC#C[PH:1][CH:2](C)[OH:3]
product: C=CC#C/[P:1]=[CH:2]/C.[OH2:3]
bonds: broken P1–H4, C2–O3; formed O3–H4
reaction energy: 0.44 ± 0.02 eV
barrier: 2.26 ± 0.03 eV

reactant: C=C[C:1]#C[PH:2][CH:3](O)[CH3:4]
product: C=C[CH:1]=C=[PH:2].O[CH:3]=[CH2:4]
bonds: broken P2–C3, C4–H5; formed C1–H5
reaction energy: 0.99 ± 0.02 eV
barrier: 2.30 ± 0.02 eV

reactant: C=CC#CP[CH:1]([CH3:2])[OH:3]
product: C=CC#CP[CH:1]=[CH2:2].[OH2:3]
bonds: broken C1–O3, C2–H4; formed O3–H4
reaction energy: 0.68 ± 0.02 eV
barrier: 3.15 ± 0.02 eV

reactant: C=C[C:1]#[C:2]PC(C)[OH:3]
product: C=C/[CH:1]=[C:2]1\PC(C)[O:3]1
bonds: broken O3–H4; formed C1–H4, C2–O3
reaction energy: -0.33 ± 0.02 eV
barrier: 3.44 ± 0.03 eV

reactant: C[CH:5](O)[PH:4]C#[C:3][CH:2]=[CH2:1]
product: C[CH:5](O)[CH2:1][CH:2]1[C:3]2=C=[PH:4]12
bonds: broken P4–C5; formed C1–C5, C2–P4, C3–P4
reaction energy: 1.53 ± 0.02 eV
barrier: 4.11 ± 0.09 eV